Isomers, calculated energies in kcal/mol (electronic energies, gas phase; best shapes found; ±0.6 kcal/mol)

BNC(C)CC=C=C < BC(=C)[C@H]1C[C@@H](C)N1 < BC[C@@H]1C[C@@H]2C[C@H]1N2
0.0, 27.2, 28.8

CO[C@H](F)[C@H](C)CC=O < CO[C@H](F)[C@@H](C)CC=O < CO[C@@H]1C[C@H](O)C[C@H]1F < CO[C@H](F)[C@@H]1C[C@H](O)C1
0.0, 0.4, 3.4, 13.8